Calculated reactions (gas phase, no zero-point energy; closed-shell steps only; machine-learned potential, ±0.6 kcal/mol)

CC#C/[CH:1]=C(\Cl)[NH:2]C>>CC#C[CH2:1]/C(Cl)=[N:2]/C
broken N2-H3; formed C1-H3
activation energy 59.5 kcal/mol

CC#C/[CH:1]=C(\Cl)N[CH3:2]>>CC#C[CH2:1]/C(Cl)=[NH+]/[CH2-:2]
broken C2-H3; formed C1-H3
activation energy 81.1 kcal/mol

CN/[C:2](Cl)=C/C#C[CH3:1]>>CN[CH:2](Cl)C=C=C=[CH2:1]
broken C1-H3; formed C2-H3
activation energy 81.7 kcal/mol

C[C:1]#C/C=C(\Cl)[NH:2]C>>C[CH:1]=C=C/C(Cl)=[N:2]\C
broken N2-H3; formed C1-H3
activation energy 89.2 kcal/mol

C[C:1]#C/C=[C:2](\Cl)N[CH3:3]>>C[CH:1]=C=C[C:2]1(Cl)N[CH2:3]1
broken C3-H4; formed C1-H4, C2-C3
activation energy 95.5 kcal/mol

* * *

C=C/C(CB(O)O)=[N:1]/[OH2+:2]>>C=C/C(CB(O)O)=[NH+:1]/[OH:2]
broken O2-H3; formed N1-H3
activation energy 25.1 kcal/mol

* * *

CS/[N:1]=[C:2](\C)C[OH:3]>>CS[NH:1][C:2]1(C)C[O:3]1
broken O3-H4; formed N1-H4, C2-O3
activation energy 54.7 kcal/mol

C[S:1]/N=C(/CO)[CH3:2]>>C[SH+:1][N-]C(CO)=[CH2:2]
broken C2-H3; formed S1-H3
activation energy 57.2 kcal/mol

CS/[N:1]=C(\C)[CH2:2]O>>CS[NH:1]/C(C)=[CH:2]/O
broken C2-H3; formed N1-H3
activation energy 65.9 kcal/mol

OC/C(=N/[S:2][CH3:1])[CH3:3]>>OCC(N=[S:2])=[CH2:3].[CH4:1]
broken C1-S2, C3-H4; formed C1-H4
activation energy 80.0 kcal/mol

CS/N=C(\C)[CH2:1][OH:2]>>CS/N=C(\C)[CH:1]=[O:2].[H:3][H:4]
broken C1-H3, O2-H4; formed H3-H4
activation energy 96.7 kcal/mol

* * *

C/C(=N/[NH2:1])C(C#N)=[O:2]>>C/C(N=[NH:1])=C(\C#N)[OH:2]
broken N1-H3; formed O2-H3
activation energy 11.3 kcal/mol

C/C(=N/[NH2:1])C(=O)[C:2]#[N:3]>>CC1=N[NH:1][C:2](=[NH:3])C1=O
broken N1-H4; formed N1-C2, N3-H4
activation energy 68.6 kcal/mol

N#CC(=O)/C([CH3:1])=[N:2]\N>>N#CC(=O)C(=[CH2:1])[NH:2]N
broken C1-H3; formed N2-H3
activation energy 73.8 kcal/mol